Calculated relative energies of isomers, kcal/mol (electronic energies, gas phase; best shapes found)

CC[C@](F)(S)[C@H](C)C=O  0.0
CC[C@@H](O)[C@@H](C)C(F)=S  1.8 ± 0.6
CC[C@H](O)[C@@H](C)C(F)=S  2.4 ± 0.6
C[C@@H]1[C@H](O)[C@@H](C)[C@@]1(F)S  8.7 ± 0.6

NB1OCCC1O  0.0
C=CC(O)B(N)O  5.5 ± 0.5
CCOB(N)C=O  10.0 ± 0.5
NB1OC1CCO  30.2 ± 0.5
NBC(O)CC=O  37.0 ± 0.5
N=BOCCCO  37.3 ± 0.5

C=CC(=O)NCCOC  0.0
COCC/N=C(\C)C=O  13.9 ± 0.6
C/C=C(O)\N=C/COC  22.2 ± 0.6
COCCN1C(=O)C1C  30.4 ± 0.6

C1=CO[C@@H]([C@H]2CO2)CC1  0.0
C#CCCC(O)CC=O  2.0 ± 0.4
C#CCC[C@@H](O)[C@H]1CO1  25.6 ± 0.4

O=CC1=C=CNC(=S)C1  0.0
O=C[C@@H]1C2=CNC(=S)[C@H]21  6.1 ± 0.6
O=CC1=C=CN=C(S)C1  14.6 ± 0.6

CC(=O)C(C)O  0.0
C=C(O)C(C)O  13.6 ± 0.2
C/C(O)=C(/C)O  13.7 ± 0.2
C[C@@H]1O[C@]1(C)O  19.1 ± 0.2
C[C@@H]1O[C@@]1(C)O  19.3 ± 0.2